Reactions found by calculation (gas phase, no zero-point energy; products apart; closed-shell steps only)

reactant: C[CH:1](C(CBr)=[O:4])[CH:2]=[NH:3]
product: C/[CH:1]=C(/CBr)[OH:4].[CH:2]#[N:3]
bonds: broken C1-C2, N3-H5; formed O4-H5
barrier: 1.77 ± 0.03 eV
reaction energy: 0.71 ± 0.02 eV

reactant: CC(C=N)C(=[O:1])[CH2:2]Br
product: CC(C=N)/C([OH:1])=[CH:2]\Br
bonds: broken C2-H3; formed O1-H3
barrier: 2.98 ± 0.03 eV
reaction energy: 0.55 ± 0.02 eV

reactant: C[CH:1](C=[NH:2])[C:3](=O)[CH2:4]Br
product: C/[CH:1]=C/[NH2:2].O=[C:3]=[CH:4]Br
bonds: broken C1-C3, C4-H5; formed N2-H5
barrier: 3.03 ± 0.03 eV
reaction energy: 1.57 ± 0.02 eV

reactant: CC(C=[NH:1])[C:2](CBr)=[O:3]
product: C[C@@H]1C=[N:1][C@:2]1(CBr)[OH:3]
bonds: broken N1-H4; formed N1-C2, O3-H4
barrier: 3.37 ± 0.02 eV
reaction energy: 0.66 ± 0.02 eV

reactant: C[CH:1]([CH:2]=N)[C:3](=O)CBr
product: C[CH:1]=[C:2]=N.O=[CH:3]CBr
bonds: broken C1-C3, C2-H4; formed C3-H4
barrier: 3.64 ± 0.02 eV
reaction energy: 1.54 ± 0.02 eV

reactant: CC(C=[NH:1])[C:2](=O)[CH2:3]Br
product: Br[CH3:3].CC1C=[N:1][C:2]1=O
bonds: broken N1-H4, C2-C3; formed N1-C2, C3-H4
barrier: 4.29 ± 0.03 eV
reaction energy: 1.14 ± 0.02 eV

reactant: N[C:2]([CH3:1])=[C:3]=S
product: [NH2+]=[C:2]=[C:3]([S-])[CH3:1]
bonds: broken C1-C2; formed C1-C3
barrier: 1.98 ± 0.02 eV
reaction energy: 0.73 ± 0.02 eV

reactant: CC(=C=[S:2])[NH2:1]
product: CC([C][SH:2])=[NH:1]
bonds: broken N1-H3; formed S2-H3
barrier: 2.02 ± 0.02 eV
reaction energy: 1.49 ± 0.02 eV

reactant: C[C:1]([NH2:2])=[C:3]=[S:4]
product: C[C:1]1=[C:3]([NH2:2])[S:4]1
bonds: broken C1-N2; formed C1-S4, N2-C3
barrier: 2.20 ± 0.02 eV
reaction energy: 0.85 ± 0.02 eV

reactant: CC([NH2:1])=[C:2]=S
product: CC(=[NH:1])[CH:2]=S
bonds: broken N1-H3; formed C2-H3
barrier: 2.24 ± 0.09 eV
reaction energy: -0.47 ± 0.02 eV

reactant: NC([CH3:1])=[C:2]=S
product: NC(=[CH2:1])[CH:2]=S
bonds: broken C1-H3; formed C2-H3
barrier: 2.45 ± 0.02 eV
reaction energy: -0.54 ± 0.02 eV

reactant: NC([CH3:1])=[C:2]=[S:3]
product: NC1=[C:2]([SH:3])[CH2:1]1
bonds: broken C1-H4; formed C1-C2, S3-H4
barrier: 3.33 ± 0.02 eV
reaction energy: 1.08 ± 0.02 eV

reactant: CC(C)([NH2:1])/[C:2](N)=[C:3](/Cl)CN
product: CC1(C)[NH:1][C@@:2]1(N)[C@@H:3](Cl)CN
bonds: broken N1-H4; formed N1-C2, C3-H4
barrier: 2.65 ± 0.03 eV
reaction energy: 0.36 ± 0.03 eV

reactant: CC(C)(N)/[C:1](N)=C(/Cl)[CH2:2][NH2:3]
product: CC(C)(N)[C:1](N)(C(Cl)=[CH2:2])[NH2:3]
bonds: broken C2-N3; formed C1-N3
barrier: 2.98 ± 0.03 eV
reaction energy: 0.04 ± 0.03 eV

reactant: FC1=C2CC2N[CH2:1][O:2]1
product: F/C(=C1\CC1[NH+]=[CH2:1])[O-:2]
bonds: broken C1-O2
barrier: 0.83 ± 0.02 eV
reaction energy: 0.67 ± 0.02 eV

reactant: FC1=C2C[CH:1]2[NH:2][CH2:3][O:4]1
product: FC(C1=[CH:1]C1)=[O:4].[NH:2]=[CH2:3]
bonds: broken C1-N2, C3-O4
barrier: 1.12 ± 0.02 eV
reaction energy: 0.62 ± 0.03 eV